Computed reactions, easiest found (gas phase, electronic energies; reactants and products apart; machine-learned potential, ±0.04 eV)

{"reactant": "CS/C=C(/C)Cl.N=C([SiH3])PN", "reactions_ev": [{"product": "C=C(Cl)[C@@H](SC)[C@](N)([SiH3])PN", "reaction_energy": -0.64, "barrier": 1.42, "type": "addition"}, {"product": "CS/C=C(/C)NC([SiH3])(Cl)PN", "reaction_energy": -0.88, "barrier": 1.44}, {"product": "CS[C@@H]([SiH2]C(=N)PN)[C@H](C)Cl", "reaction_energy": -1.25, "barrier": 2.55, "type": "addition"}]}

{"reactant": "CC1CC(CN)=C=CN1", "reactions_ev": [{"product": "C=CC.N=CC#CCN", "reaction_energy": 0.67, "barrier": 2.04, "type": "retro-[4+2] cycloaddition"}, {"product": "CC1C=C(CN)[C-]=C[NH2+]1", "reaction_energy": 1.22, "barrier": 2.69, "type": "hydrogen shift"}]}

{"reactant": "C=NCC(=N)F.NCC(F)C=O", "reactions_ev": [{"product": "N=C(F)/C=N/C[C@@H](O)[C@@H](F)CN", "reaction_energy": -0.91, "barrier": 1.22, "type": "addition"}, {"product": "C=N/C=C(/F)N[C@@H](O)[C@@H](F)CN", "reaction_energy": -0.64, "barrier": 1.37, "type": "addition"}, {"product": "N=C(F)/C=N/C[C@@H](O)[C@H](F)CN", "reaction_energy": -0.85, "barrier": 1.38, "type": "addition"}, {"product": "C=NCC(N)(F)O/C=C(/F)CN", "reaction_energy": -0.26, "barrier": 1.5, "type": "addition"}, {"product": "C=NC/C(F)=N/[C@@H](O)[C@@H](F)CN", "reaction_energy": -0.56, "barrier": 1.55, "type": "addition"}]}